Computed reactant, transition state and product (gas phase, electronic energies; ±0.5 kcal/mol)

CC(C)SCCN → C=CSC(C)C.N (loss of ammonia)

Reactant (Å):
C -1.65 -0.83 0.33
C -0.46 -0.91 1.27
C -0.52 0.14 2.37
S 1.14 -0.91 0.40
C 1.19 0.75 -0.35
C 1.40 0.67 -1.85
N 0.23 0.08 -2.49
H -1.63 0.10 -0.24
H -1.65 -1.65 -0.38
H -2.58 -0.86 0.91
H -0.44 -1.90 1.74
H -1.44 0.03 2.94
H -0.51 1.14 1.95
H 0.33 0.04 3.05
H 0.26 1.26 -0.14
H 2.00 1.31 0.11
H 1.53 1.68 -2.24
H 2.33 0.12 -2.06
H 0.12 -0.87 -2.15
H 0.37 0.02 -3.49

Transition state (Å), 64.3 kcal/mol above it:
C -1.53 -1.09 0.46
C -0.34 -0.94 1.39
C -0.50 0.24 2.33
S 1.27 -0.88 0.51
C 1.27 0.70 -0.32
C 1.55 0.56 -1.79
N 0.12 0.47 -2.30
H -1.66 -0.19 -0.14
H -1.41 -1.95 -0.20
H -2.45 -1.22 1.04
H -0.23 -1.86 1.97
H -1.45 0.16 2.88
H -0.52 1.17 1.75
H 0.31 0.29 3.04
H -0.12 0.89 -1.24
H 1.92 1.42 0.18
H 1.99 1.46 -2.21
H 2.10 -0.32 -2.14
H -0.19 -0.49 -2.36
H -0.10 0.97 -3.16

Product (Å), at 11.4 kcal/mol:
C -1.44 -0.65 0.63
C -0.22 -0.87 1.50
C -0.02 0.25 2.51
S 1.28 -1.19 0.51
C 1.46 0.30 -0.38
C 2.32 0.45 -1.39
N -1.14 0.43 -2.73
H -1.35 0.25 0.01
H -1.60 -1.49 -0.04
H -2.33 -0.53 1.25
H -0.33 -1.81 2.03
H -0.91 0.35 3.14
H 0.15 1.21 2.02
H 0.84 0.04 3.15
H -1.55 -0.50 -2.65
H 0.85 1.13 -0.05
H 2.42 1.41 -1.88
H 2.94 -0.37 -1.74
H -0.16 0.33 -2.50
H -1.20 0.68 -3.71

Changing bonds at start, saddle and product (Å; atoms numbered as listed): C5–H15 1.09, 1.68, 3.86; C6–N7 1.46, 1.53, 3.72; N7–H15 2.63, 1.17, 1.01


C=C=C1CCCN1 → C=CC1=NCCC1 ([1,3] hydrogen shift)

Reactant (Å):
C -1.75 2.38 -1.05
C -1.08 1.34 -0.65
C -0.41 0.30 -0.21
C 0.30 0.20 1.13
C 0.78 -1.25 1.17
C 0.95 -1.59 -0.31
N -0.21 -0.92 -0.89
H -1.27 3.20 -1.57
H -2.82 2.47 -0.89
H 1.14 0.89 1.15
H -0.36 0.46 1.96
H 0.02 -1.89 1.60
H 1.70 -1.37 1.73
H 1.90 -1.19 -0.69
H 0.92 -2.66 -0.51
H -0.22 -0.84 -1.90

Transition state (Å), 49.8 kcal/mol above it:
C -1.82 2.16 -0.69
C -1.51 0.88 -0.98
C -0.48 0.18 -0.24
C 0.41 0.30 0.97
C 1.09 -1.08 1.01
C 0.93 -1.64 -0.42
N -0.23 -0.89 -0.92
H -1.36 2.71 0.13
H -2.55 2.71 -1.27
H 1.12 1.11 0.80
H -0.15 0.54 1.87
H 0.56 -1.73 1.71
H 2.13 -1.04 1.32
H 1.79 -1.43 -1.05
H 0.74 -2.71 -0.45
H -1.07 -0.52 -1.72

Product (Å), at -24.0 kcal/mol:
C -1.77 2.02 -0.47
C -1.45 0.83 -1.00
C -0.40 -0.02 -0.47
C 0.41 0.29 0.77
C 1.13 -1.04 1.01
C 1.05 -1.73 -0.36
N -0.07 -1.11 -1.07
H -1.27 2.41 0.40
H -2.55 2.63 -0.91
H 1.11 1.11 0.55
H -0.21 0.61 1.60
H 0.57 -1.62 1.75
H 2.14 -0.92 1.38
H 1.95 -1.57 -0.95
H 0.89 -2.80 -0.30
H -1.95 0.46 -1.88

Bond lengths, start to saddle to product (Å; atoms in order): N7–H16 1.01, 1.22, 2.58; C2–H16 2.65, 1.64, 1.08


CBC(C)/C=C(\C)NC → C/[NH+]=C(C)/C=C/[BH-](C)C ([1,2] shift of a group)

Reactant (Å):
C -0.55 -2.30 0.74
B -0.84 -1.53 -0.61
C 0.27 -0.96 -1.54
C 0.11 -0.95 -3.05
C -0.15 0.36 -0.91
C 0.30 0.90 0.25
C 1.35 0.29 1.12
N -0.16 2.14 0.68
C -0.33 2.40 2.10
H 0.51 -2.49 0.93
H -0.97 -1.82 1.62
H -1.05 -3.27 0.68
H -1.98 -1.40 -0.97
H 1.28 -1.23 -1.24
H 0.37 -1.93 -3.46
H 0.75 -0.21 -3.52
H -0.92 -0.74 -3.33
H -0.93 0.90 -1.44
H 0.93 -0.07 2.05
H 2.11 1.03 1.35
H 1.82 -0.56 0.63
H -0.92 2.48 0.12
H 0.64 2.39 2.60
H -0.99 1.68 2.59
H -0.75 3.39 2.22

Transition state (Å), 26.1 kcal/mol above it:
C -0.65 -3.67 -0.53
B -0.99 -2.14 -0.88
C -0.27 -1.05 -0.10
C 0.06 -1.60 -2.19
C -0.63 0.30 -0.00
C 0.10 1.29 0.62
C 1.44 1.08 1.24
N -0.41 2.53 0.73
C 0.20 3.64 1.44
H 0.41 -3.83 -0.32
H -1.21 -4.01 0.35
H -0.92 -4.35 -1.35
H -2.12 -1.88 -1.23
H 0.69 -1.32 0.33
H -0.16 -2.42 -2.88
H 1.13 -1.59 -2.01
H -0.25 -0.65 -2.62
H -1.60 0.59 -0.41
H 1.37 1.11 2.33
H 2.13 1.86 0.94
H 1.86 0.12 0.96
H -1.32 2.68 0.33
H 1.12 3.97 0.95
H 0.43 3.38 2.47
H -0.49 4.47 1.44

Product (Å), at 25.6 kcal/mol:
C -0.58 -3.59 -0.62
B -0.81 -2.06 -1.10
C -0.16 -1.00 -0.15
C 0.12 -1.75 -2.46
C -0.61 0.28 0.07
C 0.06 1.28 0.77
C 1.40 1.12 1.40
N -0.52 2.47 0.91
C 0.04 3.62 1.59
H 0.47 -3.81 -0.40
H -1.15 -3.85 0.28
H -0.89 -4.29 -1.40
H -1.97 -1.77 -1.33
H 0.82 -1.24 0.28
H -0.22 -2.46 -3.22
H 1.19 -1.92 -2.30
H -0.01 -0.74 -2.85
H -1.59 0.54 -0.34
H 1.32 1.27 2.48
H 2.09 1.87 1.02
H 1.81 0.14 1.21
H -1.42 2.58 0.47
H 0.93 3.99 1.08
H 0.29 3.38 2.62
H -0.70 4.42 1.59

Changing bonds at start, saddle and product (Å; atoms numbered as listed): C3–C4 1.52, 2.19, 2.44; B2–C4 2.68, 1.76, 1.68